Easiest reactions found, calculated (gas phase, electronic energies; products apart; closed-shell steps only; machine-learned potential)

{
 "reactant": "CN1[C@@H](N)OC[C@@]1(C)N",
 "reactions_kj_mol": [
  {
   "product": "CNC(N)OCC(C)=N",
   "barrier": 231,
   "reaction_energy": 50,
   "error": 3
  },
  {
   "product": "CN(C=N)C(C)(N)CO",
   "barrier": 237,
   "reaction_energy": 19,
   "error": 3
  },
  {
   "product": "CC1=COC(N)N1C.N",
   "barrier": 277,
   "reaction_energy": 67,
   "error": 3,
   "type": "loss of ammonia"
  },
  {
   "product": "C=C(N)COC(N)NC",
   "barrier": 299,
   "reaction_energy": 65,
   "error": 3
  },
  {
   "product": "CN(C=O)C(C)(N)CN",
   "barrier": 315,
   "reaction_energy": -31,
   "error": 3
  },
  {
   "product": "COC(N)N(C)C(C)=N",
   "barrier": 367,
   "reaction_energy": 34,
   "error": 3
  }
 ]
}
{
 "reactant": "C[C@@]1(CS)CC[C@H]1O",
 "reactions_kj_mol": [
  {
   "product": "CCC(C)(C=O)CS",
   "barrier": 323,
   "reaction_energy": -47,
   "error": 2
  },
  {
   "product": "CC(CS)CCC=O",
   "barrier": 327,
   "reaction_energy": -40,
   "error": 2
  },
  {
   "product": "C=S.C[C@H]1CC[C@H]1O",
   "barrier": 332,
   "reaction_energy": 129,
   "error": 2
  }
 ]
}
{
 "reactant": "NCOCC1CN1C=O",
 "reactions_kj_mol": [
  {
   "product": "NCO/C=C/C/N=C\\O",
   "barrier": 163,
   "reaction_energy": -24,
   "error": 3
  },
  {
   "product": "NCOCC1CN=CO1",
   "barrier": 171,
   "reaction_energy": -73,
   "error": 3,
   "type": "[1,3] shift of a group"
  },
  {
   "product": "[CH2-]/[N+](C=O)=C\\COCN",
   "barrier": 190,
   "reaction_energy": 112,
   "error": 3,
   "type": "ring opening"
  },
  {
   "product": "NCOCC1COC=N1",
   "barrier": 201,
   "reaction_energy": -65,
   "error": 3,
   "type": "[1,3] shift of a group"
  },
  {
   "product": "C=N.O=CN1CC1CO",
   "barrier": 243,
   "reaction_energy": 68,
   "error": 3
  },
  {
   "product": "CC(COCN)N=C=O",
   "barrier": 247,
   "reaction_energy": -131,
   "error": 3
  },
  {
   "product": "NCOCCCN=C=O",
   "barrier": 257,
   "reaction_energy": -118,
   "error": 9
  },
  {
   "product": "NCOCC1CN1.[C-]#[O+]",
   "barrier": 349,
   "reaction_energy": 31,
   "error": 3,
   "type": "loss of carbon monoxide"
  }
 ]
}